Loss of methanethiol, calculated barrier and reaction energy (gas phase, electronic energies; products apart; closed-shell steps only; machine-learned potential, ±3 kJ/mol)

(barrier, reaction energy; kJ/mol)
CSC(C)/C=C(\C)N | C=C(N)/C=C\C.CS | 233 | 102
C=C(CC)C(C)(N)SC | C=C(CC)C(C)=N.CS | 182 | 58
CS[C@H]1C(Cl)=C1[C@H](O)Cl | CS.O/C(Cl)=C1C=C/1Cl | 242 | 142
CSC(C)(C)C(C)(C)O | C=C(C)C(C)(C)O.CS | 279 | 100
CSC(C)/C=C(\C)N | C/C=C/C(C)=N.CS | 215 | 73
CSC(C)/C=C(\C)N | C=C(N)/C=C/C.CS | 179 | 88